Computed activation energies (gas phase, electronic energies; relative to separate molecules; closed-shell steps only)

product, barrier (eV)

FC1CCNB1SS
FC1CC[NH2+][B-]12SS2	1.56 ± 0.03
F.SSB1C=CCN1	2.37 ± 0.02
FCCCNB1SS1	2.43 ± 0.03
FC1CC=[NH+][BH-]1SS	2.95 ± 0.03
F[B-]1(SS)C=CC[NH2+]1	3.95 ± 0.02
C=NB(SS)C(C)F	4.96 ± 0.02

CCC(C)/C(OBS)=C(/C)O
C/C=C(\OBS)C(C)=O.CC	2.76 ± 0.03
CC[C@@H](C)[C@@H](OBS)C(C)=O	2.95 ± 0.03
C=C=C(OBS)C(C)CC.O	3.60 ± 0.03

CC[C@@]1(C)[C@@H](O)[C@@H](N)[C@@H]1P
CC[C@H](C)[C@@H](P)[C@H](N)C=O	3.38 ± 0.03
CC[C@](C)(CP)[C@@H](O)C=N	3.79 ± 0.03

C=C=C([SiH3])C(=C)C
C=C1CC(C)=C1[SiH3]	1.64 ± 0.02
C#CC([SiH3])=C(C)C	2.33 ± 0.02
C=C=C1[SiH2]C1(C)C	2.68 ± 0.02
C=C1[SiH2]C1=C(C)C	2.68 ± 0.02
CC1=C([SiH3])C=CC1	3.00 ± 0.02
C#CC.CC#C[SiH3]	3.07 ± 0.02

CC(O)NC=S.S=CC12C=C1O2
C[C@@H](O)/N=C\S[C@]1(C=S)C=CO1	2.02 ± 0.04

CC/C=C(\C)[SiH3]
CC[C@@H]1[SiH2][C@H]1C	3.13 ± 0.09
C.C=CC(=C)[SiH3]	3.42 ± 0.09
CC([SiH3])C1CC1	3.81 ± 0.09